Calculated reactions and barriers (gas phase, electronic energies; relative to separate molecules; products apart, ions in contact; closed-shell steps only)

C=CC[C:1]1=C[NH:2]O1.NC1[C:3](N)=[C:4]1O>>C=CC[C@:1]1([C@@:3]2(N)[C@H](N)[C@@H:4]2O)C=[N:2]O1
broken N2-H5; formed C1-C3, H5-C4
Ea = 17.6 ± 1.0 kcal/mol; reaction energy -59.7 ± 0.9 kcal/mol


OC1(F)C[BH:1]C1.SNC=[C:3]=[O:2]>>OC1(F)C[B:1]([O:2]/[CH:3]=C/NS)C1
broken B1-H4; formed B1-O2, H4-C3
Ea = 8.7 ± 0.8 kcal/mol; reaction energy -63.0 ± 0.8 kcal/mol

FC1([OH:1])CBC1.SNC=[C:3]=[O:2]>>FC1([O:1]/[C:3](=C/NS)[OH:2])CBC1
broken O1-H4; formed O1-C3, H4-O2
Ea = 34.4 ± 0.8 kcal/mol; reaction energy -15.2 ± 0.8 kcal/mol


C1[C@@H]2ON([O:2][F:1])[C@H]12>>C1[C@@H]2O[N+](=[O:2])[C@H]12.[F-:1]
broken F1-O2
Ea = 8.9 ± 0.5 kcal/mol; reaction energy -16.6 ± 0.5 kcal/mol


CC[CH:1]([OH:2])[NH:3]/C(C)=[C:4](\C)N>>CC(=[NH:3])[CH:4](C)N.CC[CH:1]=[O:2]
broken C1-N3, O2-H5; formed C4-H5
Ea = 43.6 ± 0.7 kcal/mol; reaction energy 11.3 ± 0.7 kcal/mol

CCC(O)[NH:1]/C(C)=[C:2](\C)N>>CC[C@H](O)/[N:1]=C(\C)[C@@H:2](C)N
broken N1-H3; formed C2-H3
Ea = 68.6 ± 0.7 kcal/mol; reaction energy -0.5 ± 0.7 kcal/mol

CCC(O)N/[C:1](C)=C(\C)[NH2:2]>>CC[C@H](O)N[C@H:1](C)C(C)=[NH:2]
broken N2-H3; formed C1-H3
Ea = 69.2 ± 0.7 kcal/mol; reaction energy -2.8 ± 0.7 kcal/mol

C/C(N)=C(/C)N[CH:2]([CH2:1]C)[OH:3]>>C/C(N)=C(/C)N[CH:2]=[O:3].C[CH3:1]
broken C1-C2, O3-H4; formed C1-H4
Ea = 82.2 ± 0.7 kcal/mol; reaction energy -0.3 ± 0.7 kcal/mol


C[C@@H]1[CH:2](N=[CH2:1])[C@H:3]1[CH3:4]>>CC(/[CH:2]=N/[CH3:1])[CH:3]=[CH2:4]
broken C2-C3, C4-H5; formed C1-H5
Ea = 46.7 ± 0.5 kcal/mol; reaction energy -6.1 ± 0.5 kcal/mol


CO[C:2](C(C)(C)/C([CH3:3])=[N:4]/N)=[CH2:1]>>CO[CH:2]1C(C)(C)C(=[CH2:3])[N:4](N)[CH2:1]1
broken C3-H5; formed C1-N4, C2-H5
Ea = 77.8 ± 2.1 kcal/mol; reaction energy -0.4 ± 0.8 kcal/mol

C=C(OC)C(C)(C)/[C:1](=N/[NH2:3])[CH3:2]>>C=C(OC)C(C)(C)[C:1]#[N+][NH-:3].[CH4:2]
broken C1-C2, N3-H4; formed C2-H4
Ea = 82.6 ± 0.8 kcal/mol; reaction energy 44.5 ± 0.8 kcal/mol


C1C[CH:2]=[N:3]C1C[OH:1]>>C1C[C@@H:2]2[O:1]C[C@H]1[NH:3]2
broken O1-H4; formed O1-C2, N3-H4
Ea = 54.5 ± 0.5 kcal/mol; reaction energy 1.5 ± 0.5 kcal/mol

C1C[CH:4]=N[CH:3]1[CH2:2][OH:1]>>C1C[CH2:4]N=[CH:3]1.[O:1]=[CH2:2]
broken O1-H5, C2-C3; formed C4-H5
Ea = 55.5 ± 0.5 kcal/mol; reaction energy 23.1 ± 0.5 kcal/mol

C1=N[CH:3]([CH2:2][OH:1])CC1>>C1=N[C:3](=[CH2:2])CC1.[OH2:1]
broken O1-C2, C3-H4; formed O1-H4
Ea = 73.7 ± 0.5 kcal/mol; reaction energy 10.0 ± 0.5 kcal/mol

OC[CH:1]1N=C[CH2:3][CH2:2]1>>OC/[C:1](=N/C=[CH2:3])[CH3:2]
broken C1-H4, C2-C3; formed C2-H4
Ea = 89.5 ± 0.6 kcal/mol; reaction energy 14.1 ± 0.5 kcal/mol

C(C1C[CH2:2][CH:3]=N1)[OH:1]>>C1C(C[CH3:2])N=[CH:3][O:1]1
broken O1-H4, C2-C3; formed O1-C3, C2-H4
Ea = 90.9 ± 0.5 kcal/mol; reaction energy -1.4 ± 0.5 kcal/mol


C1[C@@H]2C[C:2](=[S:1])[C@H]12.C[Si@H:3]1[NH:4][C@@H:5]1F>>C[Si@H:3]1[S:1][C@:2]12C[C@H]1C[C@H]12.F[CH:5]=[NH:4]
broken Si3-N4, Si3-C5; formed S1-Si3, C2-Si3
Ea = 21.6 ± 0.8 kcal/mol; reaction energy -26.2 ± 0.8 kcal/mol

C1[C:2](=[S:1])[C@@H:4]2C[C@H:3]12.C[Si@H:5]1N[C@@H:6]1F>>C[Si@H:5]1N[C@H:6](F)[C@:2]23C[C@H:3](C[C@@H:4]21)[S:1]3
broken C3-C4, Si5-C6; formed S1-C3, C2-C6, C4-Si5
Ea = 39.9 ± 0.8 kcal/mol; reaction energy -82.0 ± 0.8 kcal/mol

C[Si@@H]1[C@@H](F)[NH:3]1.S=[C:1]1[C@@H]2C[C@@H]2[CH2:2]1>>C[Si@@H]1[C@@H](F)[N:3]1[C:1](=S)[C@@H]1C[C@@H]1[CH3:2]
broken C1-C2, N3-H4; formed C1-N3, C2-H4
Ea = 62.6 ± 0.8 kcal/mol; reaction energy -39.0 ± 0.8 kcal/mol


CC1=[C:1](C)[CH2:4][S:3][N:2]1C>>C/C([CH:1](C)[CH:4]=[S:3])=[N:2]\C
broken N2-S3, C4-H5; formed C1-H5
Ea = 58.4 ± 0.6 kcal/mol; reaction energy 3.1 ± 0.6 kcal/mol

CC1=C([CH3:1])[N:2](C)SC1>>CC1=C([CH2-:1])[NH+:2](C)SC1
broken C1-H3; formed N2-H3
Ea = 72.1 ± 0.6 kcal/mol; reaction energy 54.9 ± 0.6 kcal/mol


CC/C(=[CH:3]/C[CH:2]=[CH2:1])[SH:4]>>CCC([C@@H:3]1C[C@@H:2]1[CH3:1])=[S:4]
broken S4-H5; formed C1-H5, C2-C3
Ea = 25.6 ± 0.6 kcal/mol; reaction energy -0.5 ± 0.6 kcal/mol

C=[CH:1][CH2:2]/C=C(/CC)[SH:3]>>C=[CH2:1].CCC(C=[CH2:2])=[S:3]
broken C1-C2, S3-H4; formed C1-H4
Ea = 47.1 ± 2.1 kcal/mol; reaction energy 20.7 ± 0.6 kcal/mol

C=CC/[CH:1]=C(/CC)[SH:2]>>C=CC[CH2:1]C(CC)=[S:2]
broken S2-H3; formed C1-H3
Ea = 51.2 ± 0.6 kcal/mol; reaction energy -3.0 ± 0.6 kcal/mol

C[CH2:4]/C(S)=[CH:3]/C[CH:2]=[CH2:1]>>C/[CH:4]=C(\S)[C@@H:3]1C[C@@H:2]1[CH3:1]
broken C4-H5; formed C1-H5, C2-C3
Ea = 53.5 ± 0.6 kcal/mol; reaction energy 3.9 ± 0.6 kcal/mol

CC/C(=C/C[CH:2]=[CH2:1])[SH:3]>>CCC1=CC[CH:2]([CH3:1])[S:3]1
broken S3-H4; formed C1-H4, C2-S3
Ea = 54.2 ± 0.6 kcal/mol; reaction energy -22.6 ± 0.6 kcal/mol

CC/[C:4](S)=C/[CH2:3][CH:2]=[CH2:1]>>CC[CH:4](S)C=[CH2:3].[CH:1]#[CH:2]
broken C1-H5, C2-C3; formed C4-H5
Ea = 73.9 ± 0.6 kcal/mol; reaction energy 40.9 ± 0.6 kcal/mol


CC(=O)[n+]1ccc[cH:1]c1[CH:2]1[CH2:3][O:4]1>>CC(=O)[N+]1=CC=C[CH2:1]/C1=[CH:2]\[CH:3]=[O:4]
broken C2-O4, C3-H5; formed C1-H5
Ea = 88.4 ± 2.2 kcal/mol; reaction energy 8.3 ± 0.9 kcal/mol


CC[CH2:2]C=C=C=[CH:1]C>>CC/[CH:2]=C/C#C[CH2:1]C
broken C2-H3; formed C1-H3
Ea = 65.0 ± 0.3 kcal/mol; reaction energy -10.4 ± 0.3 kcal/mol

C[CH:1]=C=C=[CH:2]C[CH2:3]C>>C[CH2:1]C#C[C@@H:2]1C[C@H:3]1C
broken C3-H4; formed C1-H4, C2-C3
Ea = 77.1 ± 0.3 kcal/mol; reaction energy -2.8 ± 0.3 kcal/mol

CC=C=[C:1]=[CH:2]CC[CH3:3]>>CC=C=[CH:1][CH:2]1CC[CH2:3]1
broken C3-H4; formed C1-H4, C2-C3
Ea = 103.2 ± 0.4 kcal/mol; reaction energy -1.8 ± 0.3 kcal/mol